[1,3] hydrogen shift: 25 computed examples (gas phase, electronic energies; closed-shell steps only)

(barrier; kcal/mol)
CC(C)(S)NCN>>CC(C)([S-])[NH2+]CN  29.3 ± 0.5
N[C@H]1OC[C@H]1C(P)=S>>N[C@H]1OC[C@H]1C(=P)S  36.4 ± 0.6
CCOC(=S)NOC>>CCO/C(S)=N\OC  36.5 ± 0.6
C/C=C\OPC(=S)Cl>>C/C=C\O/P=C(/S)Cl  38.2 ± 0.6
CC(C)OC(Cl)=C=CS>>CC(C)O/C(Cl)=C/C=S  40.0 ± 0.6
C=C1OCCNC1=N>>C=C1OCCN=C1N  43.3 ± 0.6
B[C@H](C=O)C1=C[C@H](C)PC1>>B/C(=C\O)C1=CC(C)PC1  43.8 ± 0.7
C[SiH2]C=C=N>>C/[SiH]=C/C=N  50.7 ± 0.4
CN[C@H](C)[C@@H]([SiH3])/C=N/C=S>>CNC(C)/C([SiH3])=C/NC=S  59.1 ± 0.7
C=C(O)[C@]1(C)C[C@@H]1S>>CC(=O)[C@]1(C)C[C@@H]1S  59.5 ± 0.6
CC(F)SCN=O>>CC(F)S/C=N/O  59.8 ± 0.5
C=NC1CC=C1C=O>>C=[NH+]C1C=C/C1=C/[O-]  59.8 ± 0.6
C[C@H](F)[C@@H]1POCC=C1NO>>C[C@H](F)[C@@H]1POCC/C1=N/O  63.7 ± 0.8
CC/C=C/C=C(/N)F>>CC/C=C/CC(=N)F  64.1 ± 0.6
CC(=N)C1=CCOCCC1=O>>CC(=N)C1=CCOCC=C1O  64.6 ± 0.8
CB1C(C)N1CC=N>>CB1C(C)N1/C=C/N  65.1 ± 0.6
CS(=O)(=O)C1C[NH+]1[B-](F)(F)F>>C=S(=O)(O)C1C[NH+]1[B-](F)(F)F  65.7 ± 0.8
C=C(PON)C(C)=O>>C=C(O)C(=C)PON  68.3 ± 0.6
NN1CCC1CCl>>[NH3+]N1CC[C-]1CCl  68.3 ± 0.5
C=C(OC)C(C)=O>>C=C(O)C(=C)OC  69.9 ± 0.3
C/C=C(\C(=O)CC)C(C)C>>C/C=C(O)/C(=C\C)C(C)C  70.9 ± 0.4
CS(=O)(=O)C1C[NH+]1[B-](F)(F)F>>CS(=O)(O)=C1C[NH+]1[B-](F)(F)F  70.9 ± 0.8
CCC#CC(=O)CCCC>>CCC#C/C(O)=C/CCC  72.0 ± 0.4
CC1=CCC(O)CN1>>C=C1[CH-]CC(O)C[NH2+]1  80.9 ± 0.6
CC[C@]1(O)O[C@H]2C(=O)S[C@H]21>>CC[C@]1(O)OC2=C(O)S[C@H]21  96.0 ± 0.7